Calculated relative energies of isomers, kcal/mol (gas phase, electronic energies; best shapes found; from a machine-learned potential)

C1[C@H]2C[C@]23OPO[C@H]13 < OP1O[C@H]2C[C@]13C[C@H]23 < C=C1C/C1=C/OPO < OPOC1CC2=C1C2
0.0, 12.5 ± 0.6, 17.5 ± 0.6, 63.9 ± 0.6

---

C=C1C=CC(C(C)=O)O1 < C=C/C=C\C(=O)C(C)=O < CC(=O)C1=C[C@H]2C[C@H]2O1
0.0, 3.7 ± 0.4, 12.6 ± 0.4

---

[SiH3]C(CBr)(SP)SP < [SiH3]CC(Br)(SP)SP < [SiH3]CC([S-])(Br)[S+](P)P
0.0, 0.2 ± 0.6, 31.8 ± 0.6

---

C=CN=C=C/C(C)=N/C < C/C=N/C#C/C(C)=N/C < C=CNC#C/C(C)=N/C < C/N=C(\C)C#CN1CC1 < CNC(C)=C=C1C2CN12
0.0, 10.2 ± 0.6, 14.2 ± 0.6, 32.1 ± 0.6, 48.1 ± 0.6

---

C=CPC#CCOCO < CC1PC1=C=COCO < OCOCC1=C=[PH]=CC1
0.0, 3.8 ± 0.6, 44.2 ± 2.1

---

[SiH3]OC1=NCCCC1 < OC1=CCCCN1[SiH3] < C=C(/N=C\CC)O[SiH3] < C=N/C(=C\CC)O[SiH3] < [SiH3]O[C@H]1[C@@H]2CCCN21 < C=CCNC(=C)O[SiH3] < C=CCC(N=C)O[SiH3]
0.0, 20.9 ± 0.6, 29.5 ± 0.6, 30.6 ± 0.6, 32.6 ± 0.6, 35.8 ± 0.6, 36.2 ± 0.6